Computed reactions, easiest found (gas phase, no zero-point energy; products apart; closed-shell steps only)

reaction, barrier, reaction energy (kcal/mol)
C=NOC(=O)CC(N)=O >> C#N.NC(=O)CC(=O)O  36.0 ± 0.6  -32.5 ± 0.6
C=NOC(=O)CC(N)=O >> C=NOC(=O)CC(=N)O  47.2 ± 0.6  13.2 ± 0.6
C=NOC(=O)CC(N)=O >> C=NOC(=O)/C=C(\N)O  56.4 ± 0.7  11.1 ± 0.6
C=NOC(=O)CC(N)=O >> C=NOC1(O)CC(=O)N1  58.7 ± 0.6  22.2 ± 0.6
C=NOC(=O)CC(N)=O >> C=NO/C(O)=C/C(N)=O  70.5 ± 0.6  9.9 ± 0.6
C=NOC(=O)CC(N)=O >> C=NOC(C)=O.N=C=O  85.9 ± 0.6  15.8 ± 0.6
CN1CCOC=C1CO >> C[N+]1=C(C[O-])COCC1  50.1 ± 0.6  41.1 ± 0.6
CN1CCOC=C1CO >> C/N=C(/C=O)CO.C=C  57.8 ± 0.7  24.3 ± 0.6
CN1CCOC=C1CO >> C=O.CN1C=COCC1  79.2 ± 0.6  21.1 ± 0.6
CN1CCOC=C1CO >> C[NH+]1C[CH-]OC=C1CO  81.8 ± 0.6  64.8 ± 0.6
C=C=C1CC[C@@H](C)[C@H]1S >> CC#CCCC(C)C=S  35.0 ± 0.6  13.4 ± 0.6
C=C=C1CC[C@@H](C)[C@H]1S >> C=C[C@]12CC[C@@H](C)[C@H]1S2  38.8 ± 0.6  -19.9 ± 0.6
C=C=C1CC[C@@H](C)[C@H]1S >> C=C=CCCC(C)C=S  54.3 ± 2.1  16.9 ± 0.6
C=C=C1CC[C@@H](C)[C@H]1S >> C=CCC/C(C=C)=C/S  63.3 ± 0.6  4.2 ± 0.6
C=C=C1CC[C@@H](C)[C@H]1S >> C=C=C(C=S)CCCC  76.3 ± 0.6  10.7 ± 0.6
CCNC1SN=C1CC >> CCC#N.CCNC=S  47.1 ± 2.1  -18.0 ± 0.6
CCNC1SN=C1CC >> CC/N=C/C(CC)N=S  65.3 ± 0.6  17.8 ± 2.1
CC(=O)CC(F)CCl >> CC(=O)/C=C/CCl.F  58.9 ± 0.6  13.8 ± 0.6
CC(=O)CC(F)CCl >> CC(=O)CC(Cl)CF  62.6 ± 0.6  1.6 ± 0.6
CC(=O)CC(F)CCl >> CC(=O)C/C=C\Cl.F  62.9 ± 0.6  14.9 ± 0.6
CC(=O)CC(F)CCl >> CC(=O)C/C=C/Cl.F  65.5 ± 0.6  16.2 ± 0.6
CC(=O)CC(F)CCl >> C/C(O)=C/C(F)CCl  67.9 ± 0.6  9.8 ± 0.6
CC(=O)CC(F)CCl >> C=C(F)CC(C)=O.Cl  69.7 ± 0.6  18.4 ± 0.6
CC(=O)CC(F)CCl >> C=C(O)CC(F)CCl  69.7 ± 0.6  12.0 ± 0.6
CC(=O)CC(F)CCl >> C=C(C)O.F/C=C\Cl  70.4 ± 0.6  40.4 ± 0.6
CC(=O)CC(F)CCl >> CC(=O)CC(C)(F)Cl  74.1 ± 0.6  -3.2 ± 0.6
CC(F)c1cccs1 >> C=Cc1cccs1.F  57.4 ± 0.6  12.1 ± 0.6
CC(F)c1cccs1 >> F[C@@H]1C[C@@]12C=CCS2  90.3 ± 0.6  35.0 ± 0.6
CC(F)c1cccs1 >> F[C@@H]1C[C@]12C=CCS2  90.5 ± 0.6  33.6 ± 0.6
CC(F)c1cccs1 >> C/C(F)=C1/C=CCS1  92.7 ± 0.6  14.7 ± 0.6
CC(F)c1cccs1 >> CC(F)C=C=CC=S  105.2 ± 0.6  46.4 ± 0.6
N#Cc1ccc(CC(N)F)cc1 >> F.N#Cc1ccc(CC=N)cc1  49.6 ± 0.8  17.8 ± 0.8
N#Cc1ccc(CC(N)F)cc1 >> Cc1ccc(C#N)cc1.N=CF  104.7 ± 0.8  20.9 ± 0.8
BrP1CNS[C@@H]2COOO[C@H]21 >> O=C1C(C[OH+][O-])SNCP1Br  38.2 ± 0.9  -6.9 ± 0.8
BrP1CNS[C@@H]2COOO[C@H]21 >> NCP(Br)C1OOOCC1=S  67.7 ± 0.8  8.0 ± 0.8